Calculated reactions, lowest barriers found (electronic energies, gas phase; products apart; closed-shell steps only; ±0.016 eV)

CCC(C)COCCO
1. C=COCC(C)CC.O; reaction energy 0.37 eV, Ea = 3.31 eV
2. C=CO.CCC(C)CO; reaction energy 0.59 eV, Ea = 3.40 eV
3. CCC(C)C.O=CCO; reaction energy 0.17 eV, Ea = 3.90 eV
4. C=O.CCC(C)COC; reaction energy 0.96 eV, Ea = 4.59 eV